Computed barriers and reaction energies (electronic energies, gas phase; products apart, ions in contact; closed-shell steps only; from a machine-learned potential)

reactant: CN(O)[C:4]#C[CH2:3][N:2]=[CH2:1]
product: CN(O)[CH:4]=C=[CH2:3].[CH:1]#[N:2]
bonds: broken C1-H5, N2-C3; formed C4-H5
barrier: 40.9 ± 0.6 kcal/mol
reaction energy: -3.5 ± 0.6 kcal/mol

reactant: C=NC[C:1]#C[N:2](C)[OH:3]
product: C=NC[C:1](=C=[N:2]C)[OH:3]
bonds: broken N2-O3; formed C1-O3
barrier: 49.2 ± 2.1 kcal/mol
reaction energy: -43.8 ± 0.6 kcal/mol


reactant: CCCC(=C(C)[CH3:3])[C:1](=O)[O:2]C
product: CCCC(C(C)=[CH2:3])=[C:1]=O.C[OH:2]
bonds: broken C1-O2, C3-H4; formed O2-H4
barrier: 59.5 ± 0.4 kcal/mol
reaction energy: 38.5 ± 0.5 kcal/mol

reactant: COC(=O)C([CH2:3][CH2:2][CH3:1])=[C:4](C)C
product: COC(=O)C(=[CH2:3])[CH:4](C)C.[CH2:1]=[CH2:2]
bonds: broken C1-H5, C2-C3; formed C4-H5
barrier: 61.1 ± 0.5 kcal/mol
reaction energy: 26.7 ± 0.4 kcal/mol

reactant: COC(=O)C(=C(C)[CH3:3])[CH2:2][CH2:1]C
product: COC(=O)C(C(C)=[CH2:3])=[CH2:2].C[CH3:1]
bonds: broken C1-C2, C3-H4; formed C1-H4
barrier: 81.1 ± 2.0 kcal/mol
reaction energy: 22.8 ± 0.4 kcal/mol

reactant: COC(=O)C(=C(C)C)[CH2:3][CH2:2][CH3:1]
product: COC(=O)C(=C(C)C)[CH3:3].[CH2:1]=[CH2:2]
bonds: broken C1-H4, C2-C3; formed C3-H4
barrier: 85.2 ± 2.0 kcal/mol
reaction energy: 26.0 ± 0.4 kcal/mol

reactant: CCC[C:1](=C(C)[CH3:4])[C:2](OC)=[O:3]
product: CCC[C@@:1]1(C(C)=[CH2:4])[C@@H:2](OC)[O:3]1
bonds: broken C4-H5; formed C1-O3, C2-H5
barrier: 89.0 ± 0.5 kcal/mol
reaction energy: 38.0 ± 0.4 kcal/mol


reactant: C[N:1]1[C@H](Cl)C[C@@H:2]1[OH:3]
product: C[NH:1]C(Cl)C[CH:2]=[O:3]
bonds: broken N1-C2, O3-H4; formed N1-H4
barrier: 42.5 ± 0.5 kcal/mol
reaction energy: -10.0 ± 0.5 kcal/mol

reactant: CN1[C@H](Cl)[CH2:3][C@@H:1]1[OH:2]
product: CN1C(Cl)[CH:3]=[CH:1]1.[OH2:2]
bonds: broken C1-O2, C3-H4; formed O2-H4
barrier: 67.7 ± 0.5 kcal/mol
reaction energy: 28.7 ± 0.5 kcal/mol


reactant: CC[C@](F)(C=S)[C@@H:1]([F:2])[C@@H:3](C)[SiH3:4]
product: CCC(F)(C=S)/[CH:1]=[CH:3]/C.[F:2][SiH3:4]
bonds: broken C1-F2, C3-Si4; formed F2-Si4
barrier: 35.2 ± 0.8 kcal/mol
reaction energy: -21.1 ± 0.8 kcal/mol

reactant: CC[C@](F)(C=S)[C@@H:1]([F:2])[C@@H:3](C)[SiH3]
product: CCC(F)(C=S)/[CH:1]=[C:3](\C)[SiH3].[FH:2]
bonds: broken C1-F2, C3-H4; formed F2-H4
barrier: 58.5 ± 0.8 kcal/mol
reaction energy: 11.7 ± 0.8 kcal/mol

reactant: C[C@@H]([SiH3])[C@H](F)[C@](F)([CH2:2][CH3:1])[CH:3]=[S:4]
product: C[C@@H]([SiH3])[C@H](F)[C@](F)([CH:2]=[CH2:1])[CH2:3][SH:4]
bonds: broken C1-H5, C2-H6; formed C3-H6, S4-H5
barrier: 59.2 ± 0.8 kcal/mol
reaction energy: 2.7 ± 0.8 kcal/mol


reactant: O=C1C(=[CH2:1])[O:2][CH2:3][CH2:4]/C1=C\Cl
product: O=C(C([CH3:1])=[O:2])/C(=C/Cl)[CH:4]=[CH2:3]
bonds: broken O2-C3, C4-H5; formed C1-H5
barrier: 66.6 ± 0.7 kcal/mol
reaction energy: 2.5 ± 0.7 kcal/mol


reactant: CNC(C)[C:1](C[CH2:3]N)=[C:2]=N
product: CN[C@H](C)[C@:1]1([CH:2]=N)C[C@H:3]1N
bonds: broken C3-H4; formed C1-C3, C2-H4
barrier: 49.5 ± 0.7 kcal/mol
reaction energy: -1.6 ± 0.7 kcal/mol

reactant: CNC(C)[C:1](CC[NH2:3])=[C:2]=N
product: CN[C@H](C)[C@H:1]1CC[NH:3][C:2]1=N
bonds: broken N3-H4; formed C1-H4, C2-N3
barrier: 51.5 ± 0.7 kcal/mol
reaction energy: -33.9 ± 0.7 kcal/mol

reactant: CNC(C)C(=[C:1]=N)[CH2:2][CH2:3][NH2:4]
product: CNC(C)C([CH:1]=N)=[CH2:2].[CH2:3]=[NH:4]
bonds: broken C2-C3, N4-H5; formed C1-H5
barrier: 55.9 ± 0.7 kcal/mol
reaction energy: 12.1 ± 0.7 kcal/mol

reactant: CC([NH:1]C)[C:2](CCN)=[C:3]=N
product: C[C@H]1[N:1](C)[C:3](=N)[C@@H:2]1CCN
bonds: broken N1-H4; formed N1-C3, C2-H4
barrier: 62.8 ± 0.7 kcal/mol
reaction energy: -18.4 ± 0.7 kcal/mol

reactant: C[NH:1][CH:2](C)[C:3](=C=N)CCN
product: C/[N:1]=[CH:2]\C.N=C=[CH:3]CCN
bonds: broken N1-H4, C2-C3; formed C3-H4
barrier: 70.2 ± 0.7 kcal/mol
reaction energy: 19.0 ± 0.7 kcal/mol


reactant: C[SiH:1](O)[C:2](=C=O)C=[O:3]
product: C[SiH:1](O)[O:3]C=[C:2]=C=O
bonds: broken Si1-C2; formed Si1-O3
barrier: 21.5 ± 0.6 kcal/mol
reaction energy: 4.9 ± 0.6 kcal/mol

reactant: C[SiH:1](O)C(C=O)=[C:2]=O
product: C[Si:1](O)=C(C=O)[CH:2]=O
bonds: broken Si1-H3; formed C2-H3
barrier: 38.8 ± 0.6 kcal/mol
reaction energy: 14.9 ± 0.6 kcal/mol

reactant: C[SiH:1]([OH:2])[C:3](=C=O)C=O
product: C[SiH:1]=[O:2].O=C=[CH:3]C=O
bonds: broken Si1-C3, O2-H4; formed C3-H4
barrier: 60.6 ± 0.6 kcal/mol
reaction energy: 54.8 ± 0.6 kcal/mol

reactant: C[SiH:1](O)C(=[C:2]=O)[CH:3]=[O:4]
product: C/[Si:1](O)=C1\[C:2](=O)[O:4][CH2:3]1
bonds: broken Si1-H5; formed C2-O4, C3-H5
barrier: 77.2 ± 0.6 kcal/mol
reaction energy: 28.8 ± 0.6 kcal/mol


reactant: C[C:1]1=C([CH:2](S)[CH2:3][SH:4])CC1
product: C[CH:1]1CC/C1=[CH:2]/S.[CH2:3]=[S:4]
bonds: broken C2-C3, S4-H5; formed C1-H5
barrier: 44.1 ± 0.6 kcal/mol
reaction energy: 28.5 ± 0.6 kcal/mol

reactant: CC1=C([CH:1](CS)[SH:2])C[CH2:3]1
product: CC1=[CH:3]C/C1=[CH:1]\CS.[SH2:2]
bonds: broken C1-S2, C3-H4; formed S2-H4
barrier: 61.3 ± 0.7 kcal/mol
reaction energy: 20.1 ± 0.6 kcal/mol

reactant: CC1=C([CH:1](S)[CH2:2][SH:3])CC1
product: CC1=C([CH2:1]S)CC1.[CH2:2]=[S:3]
bonds: broken C1-C2, S3-H4; formed C1-H4
barrier: 79.7 ± 0.6 kcal/mol
reaction energy: 28.9 ± 0.6 kcal/mol


reactant: C[N:1]=C=C(Cl)O[CH3:2]
product: C[NH+:1]1[C-]=C(Cl)O[CH2:2]1
bonds: broken C2-H3; formed N1-C2, N1-H3
barrier: 53.5 ± 0.6 kcal/mol
reaction energy: 25.0 ± 0.5 kcal/mol

reactant: C[N:1]=C=[C:2](Cl)[O:3][CH3:4]
product: C[NH:1]C#[C:2]Cl.[O:3]=[CH2:4]
bonds: broken C2-O3, C4-H5; formed N1-H5
barrier: 58.9 ± 0.5 kcal/mol
reaction energy: 24.3 ± 0.5 kcal/mol

reactant: CO[C:2](=C=N[CH3:1])[Cl:3]
product: CO[C:2]#CN=[CH2:1].[ClH:3]
bonds: broken C1-H4, C2-Cl3; formed Cl3-H4
barrier: 62.5 ± 0.5 kcal/mol
reaction energy: 27.9 ± 0.5 kcal/mol

reactant: COC(Cl)=[C:2]=N[CH3:1]
product: CO/C(Cl)=[CH:2]/N=[CH2:1]
bonds: broken C1-H3; formed C2-H3
barrier: 71.1 ± 0.5 kcal/mol
reaction energy: -15.5 ± 0.5 kcal/mol

reactant: C[O:3][C:2](Cl)=C=N[CH3:1]
product: C[OH:3].Cl[C:2]#CN=[CH2:1]
bonds: broken C1-H4, C2-O3; formed O3-H4
barrier: 72.7 ± 0.5 kcal/mol
reaction energy: 27.7 ± 0.5 kcal/mol


reactant: C[C@@H]1COC[CH2:1][C@:2]1(C)[F:3]
product: CC1COC[CH:1]=[C:2]1C.[FH:3]
bonds: broken C1-H4, C2-F3; formed F3-H4
barrier: 63.0 ± 0.6 kcal/mol
reaction energy: 17.5 ± 0.7 kcal/mol

reactant: C[C@]1(F)CC[O:3][CH2:2][C@H:1]1C
product: CC(F)(CC[OH:3])[C:1](C)=[CH2:2]
bonds: broken C1-H4, C2-O3; formed O3-H4
barrier: 82.4 ± 0.6 kcal/mol
reaction energy: 14.3 ± 0.6 kcal/mol

reactant: C[C@H]1[C@@](C)(F)C[CH2:3][O:2][CH2:1]1
product: CC(C(C)(F)C[CH:3]=[O:2])[CH3:1]
bonds: broken C1-O2, C3-H4; formed C1-H4
barrier: 94.6 ± 2.1 kcal/mol
reaction energy: 2.8 ± 0.6 kcal/mol


reactant: CC1([CH2:1][CH2:2][OH:3])CCCC1
product: CC1([CH:1]=[CH2:2])CCCC1.[OH2:3]
bonds: broken C1-H4, C2-O3; formed O3-H4
barrier: 70.8 ± 0.4 kcal/mol
reaction energy: 10.4 ± 0.4 kcal/mol

reactant: CC1([CH2:1][CH2:2][OH:3])CCCC1
product: CC1([CH3:1])CCCC1.[CH2:2]=[O:3]
bonds: broken C1-C2, O3-H4; formed C1-H4
barrier: 92.3 ± 0.4 kcal/mol
reaction energy: 17.0 ± 0.4 kcal/mol

reactant: OC[CH2:3][C:2]1([CH3:1])CCCC1
product: OC[CH:3]([CH3:1])[CH:2]1CCCC1
bonds: broken C1-C2, C3-H4; formed C1-C3, C2-H4
barrier: 130.7 ± 0.4 kcal/mol
reaction energy: 0.2 ± 0.4 kcal/mol


reactant: FC(F)C/[CH:1]=[NH+]/C[NH2:2]
product: FC(F)C[CH:1]1NC[NH2+:2]1
bonds: formed C1-N2
barrier: 36.2 ± 0.6 kcal/mol
reaction energy: 21.7 ± 0.6 kcal/mol

reactant: FC(F)[CH2:1]/C=[NH+]/C[NH2:2]
product: FC(F)/[CH:1]=C/NC[NH3+:2]
bonds: broken C1-H3; formed H3-N2
barrier: 47.2 ± 0.6 kcal/mol
reaction energy: 15.2 ± 0.6 kcal/mol

reactant: NC/[NH+]=C/[CH2:1][CH:2](F)[F:3]
product: NC/[NH+]=C/[CH:1]=[CH:2]/F.[FH:3]
bonds: broken C1-H4, C2-F3; formed F3-H4
barrier: 62.0 ± 0.6 kcal/mol
reaction energy: 9.2 ± 0.6 kcal/mol

reactant: NC/[NH+]=[CH:1]/[CH2:2][CH:3](F)F
product: F[C:3](F)=[CH2:2].NC[NH+]=[CH2:1]
bonds: broken C1-C2, C3-H4; formed C1-H4
barrier: 69.5 ± 0.6 kcal/mol
reaction energy: 30.2 ± 0.6 kcal/mol

reactant: NC/[NH+:2]=C/[CH2:1]C(F)F
product: NC[NH2+:2]/C=[CH:1]/C(F)F
bonds: broken C1-H3; formed N2-H3
barrier: 91.3 ± 0.6 kcal/mol
reaction energy: 16.7 ± 0.6 kcal/mol